Computed reactions and their energies (electronic energies, gas phase; reactants and products apart; closed-shell steps only; ±0.04 eV)

**COC(=O)OCO.c1cc[nH]c1**
  CO[C@@]1(OCO)O[C@@H]2C=C[C@H]1N2   reaction energy 1.49 eV  ([4+2] cycloaddition)
  CO.O=C(OCO)n1cccc1   reaction energy 0.33 eV
  COC(=O)O[C@@H](O)[C@@H]1C=CCN1   reaction energy 0.22 eV  (addition)


**COC(=O)OCCC(C)=O.c1cc[nH]c1**
  COC(O)(OCCC(C)=O)n1cccc1   reaction energy 0.35 eV  (addition)


**COCOC(=O)OC.c1cc[nH]c1**
  COC(=O)n1cccc1.COCO   reaction energy -0.01 eV


**CCCOC(=O)OC.[SiH4]**
  CCCOC(OC)O[SiH3]   reaction energy -0.81 eV  (addition)
  CCCO[SiH3].COC=O   reaction energy -0.81 eV
  CCCOC=O.CO[SiH3]   reaction energy -0.78 eV
  COC(=O)OCC(C)[SiH3].[H][H]   reaction energy 0.32 eV